Calculated reaction energies (gas phase, no zero-point energy; products apart; closed-shell steps only; ±2 kJ/mol)

{
 "reactant": "N#CC1(F)CCCO1",
 "reactions_kj_mol": [
  {
   "product": "F.N#CC1=CCCO1",
   "reaction_energy": 65,
   "type": "loss of hydrogen fluoride"
  },
  {
   "product": "N#CC(=O)CCCF",
   "reaction_energy": 19
  },
  {
   "product": "N=C=C(F)CCC=O",
   "reaction_energy": 149
  },
  {
   "product": "C=CCC(O)(F)C#N",
   "reaction_energy": 39
  },
  {
   "product": "N#C[C@@H]1OCC[C@@H]1F",
   "reaction_energy": 33
  },
  {
   "product": "N#C/C(F)=C/CCO",
   "reaction_energy": 67
  }
 ]
}